Easiest reactions found, calculated (electronic energies, gas phase; reactants and products apart)

reaction, barrier, reaction energy (kcal/mol)
CC(=O)C1(Cl)CNCO1>>CC(=O)C1=CNCO1.Cl  42 ± 1  +19 ± 1
CC(=O)C1(Cl)CNCO1>>C=C(O)C1(Cl)CNCO1  73 ± 1  +11 ± 1
CC(=O)C1(Cl)CNCO1>>C[C@]1(O)N2CO[C@@]1(Cl)C2  74 ± 2  +33 ± 1
CC(=O)C1(Cl)CNCO1>>C=NC.CC(=O)C(=O)Cl  93 ± 1  +23 ± 1
C=CC=C.Cc1ccc(CCl)cc1>>CC1=C[C@H]2CC=CC[C@@]2(CCl)C=C1  36 ± 1  -10 ± 1